Loss of hydrogen bromide: 6 computed examples (gas phase, no zero-point energy; products apart; closed-shell steps only; ±0.03 eV)

reaction energy in eV
C[C@@H]1NOP(C(=O)Br)[C@H]1P | Br.C[C@@H]1NOP2C(=O)P[C@@H]12 | 0.82
NN(S)CC(=O)Br | Br.NN1CC(=O)S1 | 0.64
COCCCC(O)Br | Br.COCCCC=O | 0.52
CCCC(Br)C(C)(C)Cl | Br.CC/C=C/C(C)(C)Cl | 0.92
C/C(F)=C(\CBr)C(C)O | Br.C=C(F)C(=C)C(C)O | 0.95
C/C=C(\F)C(Br)CC | Br.C=C/C(F)=C\CC | 0.90